Isomers by computed energy, kJ/mol (gas phase, electronic energies; best shapes found; ±1.5 kJ/mol)

CC(=O)C(C)C=C=O  0
CC(=O)[C@H]1C(=O)[C@H]1C  79
CC(=O)OC1=CC1C  149
C/C=C\[C]OC(C)=O  203
C=C(O)OC1=CC1C  255

---

F[C@H]1C(S)=CNC[C@@H]1Br  0
F[C@H]1[C@@H]2S[C@@H]2NC[C@@H]1Br  18
F[C@H]1C(=S)CNC[C@@H]1Br  28
FC1C(S)=C[NH2+]C[C-]1Br  301